Computed reactions, easiest found (gas phase, no zero-point energy; relative to separate molecules; products apart, ions in contact; closed-shell steps only)

CO/C([O-])=C\C=O

| product | reaction energy (kcal/mol) | barrier (kcal/mol) |
|---|---|---|
| [CH2-]OC(=O)CC=O | +52.0 ± 0.3 | 53.5 ± 0.3 |
| COC([O-])=C=CO | +46.7 ± 0.3 | 65.7 ± 0.3 |
| [CH-]=COC(=O)OC | +61.1 ± 0.3 | 68.0 ± 0.3 |
| C=O.O=C=CC[O-] | +65.7 ± 0.3 | 74.1 ± 0.3 |
| COC(=O)/C=[C-]/O | +42.3 ± 0.3 | 76.0 ± 0.4 |
| COC(=O)/C=[C-]\O | +42.3 ± 0.3 | 79.7 ± 0.4 |

* * *

N#CCCCBr.NO

| product | reaction energy (kcal/mol) | barrier (kcal/mol) |
|---|---|---|
| N=C(CCCBr)ON | -9.9 ± 0.6 | 51.3 ± 0.6 |
| N=C(CCCBr)NO | -12.3 ± 0.6 | 54.9 ± 0.6 |
| ONN[C]CCCBr | +52.0 ± 0.6 | 81.1 ± 0.6 |

* * *

SCCBr

| product | reaction energy (kcal/mol) | barrier (kcal/mol) |
|---|---|---|
| Br.C1CS1 | +18.9 ± 0.3 | 51.6 ± 0.3 |
| Br.C=CS | +21.0 ± 0.3 | 62.4 ± 0.4 |
| Br.CC=S | +18.3 ± 0.4 | 63.5 ± 0.3 |
| C=CBr.S | +23.6 ± 0.3 | 78.4 ± 0.3 |
| C=S.CBr | +27.9 ± 0.3 | 90.2 ± 0.3 |
| CC(S)Br | +0.5 ± 0.3 | 100.0 ± 0.3 |

* * *

C[C@@H]1S[C@]1(N)F.S=C=C=CS

| product | reaction energy (kcal/mol) | barrier (kcal/mol) |
|---|---|---|
| C[C@@H]1S[C@@]1(F)N/C([C]S)=C/S | +13.2 ± 0.8 | 33.6 ± 2.1 |

* * *

CC#CC(Br)CCC#N

| product | reaction energy (kcal/mol) | barrier (kcal/mol) |
|---|---|---|
| Br.C=C=C=CCCC#N | +30.1 ± 0.7 | 53.5 ± 0.7 |

* * *

BrCCc1ccccc1.C=C/C=C\OC

| product | reaction energy (kcal/mol) | barrier (kcal/mol) |
|---|---|---|
| CO[C@@H]1C=CC[C@@H]2C(CCBr)=CC=C[C@@H]21 | -6.1 ± 1.1 | 44.1 ± 1.2 |

* * *

BC.COc1ccc(CCBr)cc1

| product | reaction energy (kcal/mol) | barrier (kcal/mol) |
|---|---|---|
| CB[C@@H]1C=C(OC)C=C[C@H]1CCBr | -1.9 ± 0.9 | 15.8 ± 1.0 |
| CBC1CC(OC)=CC=C1CCBr | -3.9 ± 0.9 | 19.9 ± 0.9 |
| CB[C@]1(CCBr)C=C[C@@H](OC)C=C1 | +7.1 ± 0.9 | 35.7 ± 0.9 |
| CBC1C=C(CCBr)CC=C1OC | -2.4 ± 0.9 | 37.8 ± 1.0 |
| C[BH-]1[O+](C)C12C=CC(CCBr)C=C2 | +4.6 ± 0.9 | 44.2 ± 0.9 |

* * *

C=NC1=C(F)C1.FC1=COC1

| product | reaction energy (kcal/mol) | barrier (kcal/mol) |
|---|---|---|
| F[C@@]12CN=C3C[C@@]3(F)[C@@H]1OC2 | -62.4 ± 0.8 | 18.2 ± 0.8 |

* * *

C[SiH2]/C(Cl)=C(/C)O

| product | reaction energy (kcal/mol) | barrier (kcal/mol) |
|---|---|---|
| C/[SiH]=C(\Cl)C(C)=O.[H][H] | +42.4 ± 0.5 | 49.1 ± 0.5 |
| C[SiH2]C(Cl)C(C)=O | -7.4 ± 0.5 | 51.5 ± 0.5 |
| C/C(O)=C\[SiH](C)Cl | -40.7 ± 0.5 | 57.6 ± 0.5 |
| C[SiH]=C=C(C)O.Cl | +42.2 ± 0.5 | 86.2 ± 2.1 |
| C=C=C(Cl)[SiH2]C.O | +31.3 ± 0.5 | 86.3 ± 0.5 |
| C.C[SiH2]C(Cl)=C=O | +17.8 ± 0.5 | 90.5 ± 0.5 |

* * *

CC(=O)O.CC(Br)CC#N

| product | reaction energy (kcal/mol) | barrier (kcal/mol) |
|---|---|---|
| CC(=O)OC(=N)CC(C)Br | -1.3 ± 0.7 | 21.8 ± 0.7 |
| C=C(O)OC(=N)CC(C)Br | +20.2 ± 0.7 | 45.6 ± 0.7 |
| CC(Br)C=C=NC(C)(O)O | +28.7 ± 0.7 | 47.7 ± 0.7 |
| CC(=O)/N=C(\O)CC(C)Br | -9.1 ± 0.7 | 59.9 ± 0.7 |
| CC(O)(O)C(C)(Br)CC#N | +3.4 ± 0.7 | 79.9 ± 0.7 |
| CC(=O)C(C)(Br)CC#N.O | +10.2 ± 0.7 | 82.0 ± 0.7 |

* * *

Cl.O=C(O)CCCBr

| product | reaction energy (kcal/mol) | barrier (kcal/mol) |
|---|---|---|
| OC(O)(Cl)CCCBr | +7.8 ± 0.6 | 27.9 ± 0.6 |
| O.O=C(Cl)CCCBr | +9.3 ± 0.6 | 30.7 ± 0.6 |
| CCCBr.O=C(O)Cl | +10.1 ± 0.6 | 75.4 ± 0.6 |

* * *

CCCC(S)Br

| product | reaction energy (kcal/mol) | barrier (kcal/mol) |
|---|---|---|
| Br.CCCC=S | +18.1 ± 0.5 | 35.4 ± 0.5 |
| Br.CC/C=C\S | +18.6 ± 0.5 | 43.6 ± 0.4 |
| Br.CC/C=C/S | +18.9 ± 0.5 | 44.0 ± 0.4 |
| CCC.S=CBr | +22.9 ± 0.4 | 83.4 ± 0.4 |
| BrC1CCS1.C | +18.5 ± 0.4 | 91.8 ± 0.5 |